Computed reactant, transition state and product (electronic energies, gas phase; ±2 kJ/mol)

N#CC1=NC(=O)C1O → N#C/C(=C\O)N=C=O (ring opening)

Reactant (Å):
N 2.68 1.78 0.42
C 1.75 1.11 0.54
C 0.58 0.29 0.62
N 0.16 -0.39 1.63
C -0.95 -0.90 0.80
O -1.76 -1.73 1.01
C -0.51 0.01 -0.40
O -0.11 -0.62 -1.57
H -1.18 0.85 -0.56
H -0.70 -0.38 -2.28

Transition state (Å), 86 kJ/mol above it:
N 2.87 1.21 0.35
C 1.79 0.80 0.46
C 0.46 0.31 0.55
N -0.09 -0.16 1.70
C -0.95 -0.96 1.07
O -1.54 -1.97 1.13
C -0.48 0.13 -0.50
O -0.05 -0.19 -1.75
H -1.38 0.72 -0.41
H -0.67 0.12 -2.40

Product (Å), at -98 kJ/mol:
N 2.87 0.88 0.43
C 1.78 0.51 0.37
C 0.42 0.06 0.29
N -0.08 -0.57 1.44
C -1.11 -1.12 1.73
O -2.06 -1.67 2.13
C -0.31 0.24 -0.82
O 0.22 0.85 -1.90
H -1.33 -0.10 -0.87
H -0.44 0.92 -2.59

Bond lengths, start to saddle to product (Å; atoms in order): C5–C7 1.56, 1.97, 3.00